Calculated reactions, lowest barriers found (gas phase, no zero-point energy; products apart; closed-shell steps only)

OCC1C=CCC=C1

| product | barrier (kcal/mol) | reaction energy (kcal/mol) | kind |
|---|---|---|---|
| C1=CCCC=C1.C=O | 46.8 ± 0.3 | 19.9 ± 0.3 | loss of formaldehyde |
| C=C1C=CCC=C1.O | 66.2 ± 0.3 | 2.4 ± 0.3 | loss of water |
| CO.c1ccccc1 | 66.8 ± 2.0 | -9.3 ± 0.4 | loss of methanol |
| OCC1=C[C@H]2C[C@H]2C1 | 67.5 ± 0.3 | 10.6 ± 0.3 |  |
| C1=C[C@H]2CO[C@H]2CC1 | 72.9 ± 0.3 | 8.7 ± 0.3 |  |
| C1=C[C@H]2CO[C@@H](C1)C2 | 79.0 ± 0.3 | -6.6 ± 0.3 |  |
| C1=CCC=CC1.C=O | 90.2 ± 0.3 | 20.0 ± 0.3 | loss of formaldehyde |

---

CC[C@@H]1C=C[C@@H](C(F)(F)F)C=C1

| product | barrier (kcal/mol) | reaction energy (kcal/mol) | kind |
|---|---|---|---|
| CC.FC(F)(F)c1ccccc1 | 67.8 ± 0.8 | -10.3 ± 0.9 | loss of ethane |
| CCC1C=CC(=C(F)F)C=C1.F | 72.1 ± 0.8 | 22.5 ± 0.8 | loss of hydrogen fluoride |

---

S[C@@H]1C=C[C@@H](Oc2ccccc2)C=C1

| product | barrier (kcal/mol) | reaction energy (kcal/mol) | kind |
|---|---|---|---|
| O=C1C=CC=C[C@H]1[C@@H]1C=CC=C[C@H]1S | 27.4 ± 1.0 | 7.8 ± 1.0 | [3,3] sigmatropic shift |
| O=C1C=CC=C[C@H]1[C@H]1C=CC=C[C@@H]1S | 35.8 ± 1.0 | 8.5 ± 1.0 | [3,3] sigmatropic shift |

---

O[C@@H]1C=C[C@H](c2ccccc2)C=C1

| product | barrier (kcal/mol) | reaction energy (kcal/mol) | kind |
|---|---|---|---|
| C=CC(/C=C\C=O)c1ccccc1 | 90.9 ± 0.5 | 14.2 ± 0.5 |  |

---

CC(=O)[C@@H]1C=C[C@@H](C=O)C=C1

| product | barrier (kcal/mol) | reaction energy (kcal/mol) | kind |
|---|---|---|---|
| CC(=O)[C@H]1[C@H]2C=C(C=O)C[C@H]21 | 50.7 ± 0.4 | 5.2 ± 0.5 |  |

---

CN(C)[C@@H]1C=C[C@@H](CCl)C=C1

| product | barrier (kcal/mol) | reaction energy (kcal/mol) | kind |
|---|---|---|---|
| C=NC.ClCC1C=CC=CC1 | 55.8 ± 0.8 | 14.2 ± 0.8 |  |
| CN(C)C1=C[C@H]2[C@H](CCl)[C@H]2C1 | 63.8 ± 0.8 | 3.5 ± 0.8 |  |